Lowest calculated barriers found (electronic energies, gas phase; relative to separate molecules)

Reactant: C=[N+](C)[O-].O=C1C=CC(=O)C=C1
Product: CN1C[C@H]2C(=O)C=CC(=O)[C@H]2O1
Barrier: 19.2 ± 2.2 kcal/mol
Reaction energy: -23.2 ± 0.9 kcal/mol